Loss of acetaldehyde, calculated barrier and reaction energy (electronic energies, gas phase; products apart; closed-shell steps only)

barrier, reaction energy in kcal/mol
- C=C1CCCN1C(C)O → CC1=NCCC1.CC=O: 30.2 ± 0.6, 7.4 ± 0.6
- C=COC1C=C(O)CC1 → CC=O.OC1=CC=CC1: 42.1 ± 0.4, 6.4 ± 0.4
- C[C@H](CS)O[C@@H](C)O → CC(O)CS.CC=O: 45.7 ± 0.6, 12.1 ± 0.6
- C=C1CCCN1C(C)O → C=C1CCCN1.CC=O: 47.5 ± 0.6, 15.8 ± 0.6
- B[Si@@H]1O[C@@]1(C)OC=C → B[Si]1=C(C)O1.CC=O: 52.2 ± 0.6, 23.4 ± 0.6
- C=C(C(=C)[C@@H](O)Cl)[C@@H](C)O → C=C=C(C)C(O)Cl.CC=O: 52.5 ± 0.7, 22.1 ± 0.7
- CN/C(S)=C(\Cl)C(C)C(C)=O → C/C=C(/Cl)C(=S)NC.CC=O: 53.1 ± 0.8, 13.7 ± 0.8
- C=COC(=C=N)CN → CC=O.N=C=C=CN: 56.2 ± 0.6, 3.1 ± 0.6
- CCOP(C)C → CC=O.CPC: 80.2 ± 0.4, 25.7 ± 0.4
- CCOC(C)(CC)C(C)(C)O → CC=O.CCC(C)C(C)(C)O: 88.1 ± 2.1, 7.1 ± 0.4
- BO[C@@H](C)C(C)(C)[C@H](C)O → BOC(C)C(C)C.CC=O: 92.5 ± 0.7, 14.3 ± 0.7
- C#COC1=C(OCC)CCC1 → C#COC1=CCCC1.CC=O: 104.2 ± 0.5, 4.1 ± 0.5